Calculated reactions (gas phase, no zero-point energy; products apart; machine-learned potential)

C=[C:1]=[C:2](C[CH2:3]CC=O)N(C)C → C=[CH:1][C@:2]1(N(C)C)C[C@@H:3]1CC=O (rearrangement): broken C3-H4; formed C1-H4, C2-C3; barrier 223 ± 3 kJ/mol, ΔE -8 ± 3 kJ/mol

C=C=C(C[CH2:1][CH2:2][CH:3]=O)N(C)C → C=C=C(C[CH:1]=[CH2:2])N(C)C.O=[CH2:3] (loss of formaldehyde): broken C1-H4, C2-C3; formed C3-H4; barrier 324 ± 3 kJ/mol, ΔE 140 ± 3 kJ/mol

COC(=[O:1])[S:2][CH2:3][NH2:4] → COC([OH:1])=[S:2].[CH2:3]=[NH:4] (fragmentation): broken S2-C3, N4-H5; formed O1-H5; barrier 129 ± 2 kJ/mol, ΔE 129 ± 2 kJ/mol

COC(=[O:1])[S:2][CH2:3]N → COC([O:1][CH2:3]N)=[S:2] ([1,3] shift of a group): broken S2-C3; formed O1-C3; barrier 179 ± 2 kJ/mol, ΔE 61 ± 2 kJ/mol

FC1=C([CH:2]([OH:1])[F:3])CCCO1 → FC1=C([CH:2]=[O:1])CCCO1.[FH:3] (loss of hydrogen fluoride): broken O1-H4, C2-F3; formed F3-H4; barrier 148 ± 3 kJ/mol, ΔE 18 ± 3 kJ/mol

OC(F)C1=C(F)[O:1][CH2:2][CH2:3][CH2:4]1 → OC(F)C(C(F)=[O:1])=[CH2:4].[CH2:2]=[CH2:3] (retro-[4+2] cycloaddition): broken O1-C2, C3-C4; barrier 187 ± 3 kJ/mol, ΔE 69 ± 3 kJ/mol

OC(F)[C:1]1=C(F)[O:2][CH2:3]CC1 → OC(F)[C:1]1(C(F)=[O:2])CC[CH2:3]1 ([1,3] shift of a group): broken O2-C3; formed C1-C3; barrier 250 ± 9 kJ/mol, ΔE -27 ± 3 kJ/mol

FC1=[C:3]([CH:2](F)[OH:1])CCCO1 → FC1=[CH:3]CCCO1.F[CH:2]=[O:1] (fragmentation): broken O1-H4, C2-C3; formed C3-H4; barrier 280 ± 3 kJ/mol, ΔE 39 ± 3 kJ/mol

F[CH:2](C1=[C:3](F)OCCC1)[OH:1] → F/[CH:2]=C1\CCCO[C:3]1(F)[OH:1] ([1,3] shift of a group): broken O1-C2; formed O1-C3; barrier 284 ± 3 kJ/mol, ΔE -10 ± 3 kJ/mol

CC([CH:3](CBr)[CH2:2][CH3:1])=[S:4] → C/C(=[CH:3]\CBr)[SH:4].[CH2:1]=[CH2:2] (loss of ethylene): broken C1-H5, C2-C3; formed S4-H5; barrier 215 ± 2 kJ/mol, ΔE 125 ± 2 kJ/mol

CC[CH:1](C(C)=S)[CH2:2][Br:3] → CC[C:1](C(C)=S)=[CH2:2].[BrH:3] (loss of hydrogen bromide): broken C1-H4, C2-Br3; formed Br3-H4; barrier 241 ± 3 kJ/mol, ΔE 72 ± 2 kJ/mol

CCC(CBr)C([CH3:1])=[S:2] → CCC(CBr)C(=[CH2:1])[SH:2] ([1,3] hydrogen shift): broken C1-H3; formed S2-H3; barrier 250 ± 2 kJ/mol, ΔE 22 ± 2 kJ/mol

C[C:3](C(CBr)[CH2:2][CH3:1])=[S:4] → C[C@H:3]([C@@H](CBr)[CH:2]=[CH2:1])[SH:4] (rearrangement): broken C1-H5, C2-H6; formed C3-H6, S4-H5; barrier 261 ± 2 kJ/mol, ΔE 27 ± 2 kJ/mol

CC[CH:1]([CH2:2][Br:3])[C:4](C)=S → CC[CH:1]([CH2:2][C:4](C)=S)[Br:3] (rearrangement): broken C1-C4, C2-Br3; formed C1-Br3, C2-C4; barrier 291 ± 9 kJ/mol, ΔE -4 ± 2 kJ/mol

CC(=S)[CH:2]([CH2:1]C)[CH2:3][Br:4] → CC(=S)[CH:2]([CH2:3][CH2:1]C)[Br:4] (rearrangement): broken C1-C2, C3-Br4; formed C1-C3, C2-Br4; barrier 300 ± 2 kJ/mol, ΔE -1 ± 2 kJ/mol